Computed reactions and their energies (gas phase, no zero-point energy; relative to separate molecules; products apart, ions in contact; closed-shell steps only)

Reactant: C=C[SiH](C)C
Product: C[Si]1(C)CC1
Reaction energy: 8.1 ± 0.4 kcal/mol

Reactant: C=C[SiH](C)C
Product: CC=[Si](C)C
Reaction energy: 19.1 ± 0.4 kcal/mol

Reactant: C=C[SiH](C)C
Product: C[C@@H]1C[Si@H]1C
Reaction energy: 18.7 ± 0.4 kcal/mol

Reactant: C=C[SiH](C)C
Product: C=C[Si](=C)C.[H][H]
Reaction energy: 57.0 ± 0.4 kcal/mol

Reactant: C=C[SiH](C)C
Product: C#C.C[SiH2]C
Reaction energy: 45.5 ± 0.3 kcal/mol

Reactant: C=C[SiH](C)C
Product: C[Si]1(C)C=C1.[H][H]
Reaction energy: 48.0 ± 0.3 kcal/mol

Reactant: C=C[SiH](C)C
Product: C.C=C[SiH]=C
Reaction energy: 51.5 ± 0.4 kcal/mol

Reactant: C=C[SiH](C)C
Product: C=C=[Si](C)C.[H][H]
Reaction energy: 63.4 ± 0.4 kcal/mol

Reactant: C=C[SiH](C)C
Product: C.C[SiH]1C=C1
Reaction energy: 42.8 ± 0.3 kcal/mol

Reactant: CC1=CC1(O)O.O=C1CPC1
Product: CC1=CC1(O)OC1(O)CPC1
Reaction energy: -8.1 ± 0.8 kcal/mol

Reactant: CC1=CC1(O)O.O=C1CPC1
Product: C[C@@H]1[C@@H](P2CC(=O)C2)C1(O)O
Reaction energy: -47.4 ± 0.8 kcal/mol

Reactant: CC1=C=CONCP1
Product: CC1=C(C=O)NCP1
Reaction energy: -82.7 ± 0.6 kcal/mol

Reactant: CC1=C=CONCP1
Product: C#CC(C)=P.C=[NH+][O-]
Reaction energy: 17.1 ± 0.6 kcal/mol

Reactant: C=C1CC(C#CC)SO1
Product: CC#CC(=S)CC(C)=O
Reaction energy: -18.3 ± 0.6 kcal/mol

Reactant: C=C1CC(C#CC)SO1
Product: C=C=CC(C#CC)SO
Reaction energy: 22.6 ± 0.6 kcal/mol

Reactant: CC1(O)CC=C(F)C1
Product: C=C(F)CCC(C)=O
Reaction energy: 2.0 ± 0.6 kcal/mol

Reactant: CC1(O)CC=C(F)C1
Product: CC1=CC(F)=CC1.O
Reaction energy: 10.5 ± 0.6 kcal/mol

Reactant: CC1(O)CC=C(F)C1
Product: CC1=CC=C(F)C1.O
Reaction energy: 11.9 ± 0.6 kcal/mol

Reactant: CC1(O)CC=C(F)C1
Product: C/C=C(/F)CC(C)=O
Reaction energy: 3.0 ± 0.6 kcal/mol

Reactant: CC1(O)CC=C(F)C1
Product: CC(=O)C/C=C(\C)F
Reaction energy: 2.2 ± 0.6 kcal/mol

Reactant: O=C(Br)C12CN1N2
Product: C=NC(=N)C(=O)Br
Reaction energy: -50.2 ± 0.5 kcal/mol

Reactant: O=C(Br)C12CN1N2
Product: C=C(N=N)C(=O)Br
Reaction energy: -29.7 ± 0.5 kcal/mol

Reactant: O=C(Br)C12CN1N2
Product: CC1(C(=O)Br)N=N1
Reaction energy: -34.5 ± 0.5 kcal/mol

Reactant: O=C(Br)C12CN1N2
Product: C=N.N#CC(=O)Br
Reaction energy: -33.6 ± 0.5 kcal/mol

Reactant: COCO/C(C)=[O+]\CS(C)(=O)=O
Product: C/C(CO)=[O+]/CS(C)(=O)=O.C=O
Reaction energy: 18.4 ± 0.8 kcal/mol

Reactant: CC(C)(C)/C=C\CBr
Product: C=CC(Br)C(C)(C)C
Reaction energy: -3.5 ± 0.6 kcal/mol

Reactant: CC(C)(C)/C=C\CBr
Product: C.CC(C)=C/C=C/Br
Reaction energy: 13.7 ± 0.6 kcal/mol